Computed reactions, easiest found (gas phase, electronic energies; reactants and products apart; ±2 kJ/mol)

C=CO.N#CC=[N+]=[N-]

| product | reaction energy (kJ/mol) | barrier (kJ/mol) | kind |
|---|---|---|---|
| N#C[C@@H]1N=NC[C@@H]1O | -130 | 79 | [3+2] cycloaddition |
| C=C[OH+][CH-]C#N.N#N | 67 | 107 | substitution at carbon |
| N#C/C=N/N1CC1O | -9 | 118 | [2+1] cycloaddition |
| N#C[CH-][N+](=N)CC=O | -27 | 142 | addition |
| N#C[C]/N=N/CCO | 36 | 169 | addition |